Loss of water, calculated (electronic energies, gas phase; products apart; closed-shell steps only)

reaction energy, barrier in kcal/mol
CC(O)N1CCOC(Cl)=N1 | C=CN1CCOC(Cl)=N1.O | +18.3 ± 0.7 | 57.2 ± 0.7
CC(NO)C(=N)Br | CC(=N)C(=N)Br.O | -26.7 ± 0.5 | 62.2 ± 0.5
C#CC(C)(O)/C(C)=C\O | C#CC(=C)/C(C)=C\O.O | +10.6 ± 0.4 | 70.1 ± 0.4
C[C@H](O)[C@@](C)(NCl)C(=N)O | C[C@H](O)[C@](C)(C#N)NCl.O | +9.7 ± 0.7 | 67.9 ± 0.7
C/C=C(/C)[C@H]1C[C@]1(N)O | C/C=C(/C)C1=C(N)C1.O | +30.3 ± 0.6 | 72.7 ± 0.6
CNC1=NPC[SiH]1CO | C=[Si]1CPN=C1NC.O | +26.0 ± 0.6 | 67.5 ± 0.6
C/C=N/N(C)/C=N/O | C/C=N/N(C)C#N.O | -26.9 ± 0.6 | 58.4 ± 0.6
CC(Br)C/C=N\C(=O)O | CC(Br)/C=C\N=C=O.O | +15.1 ± 0.6 | 56.7 ± 0.6
C=NC(N)(O)C(C)C | C=NC(=N)C(C)C.O | +12.3 ± 0.6 | 47.8 ± 0.6
C=C=NC(C)(CC)C(=N)O | C=C=NC(C)(C#N)CC.O | +8.6 ± 0.7 | 63.0 ± 0.7
CC(C(N)N)C(C)(C)CO | CC(C(=N)N)C(C)(C)C.O | -4.3 ± 0.7 | 93.6 ± 0.7